Calculated reaction energies (gas phase, electronic energies; products apart; ±0.5 kcal/mol)

From NCNC(Cl)OO
  Cl.NC/N=C\OO   ΔE = 17.8 kcal/mol
  C=NC(Cl)OO.N   ΔE = 20.5 kcal/mol
  NC/N=C\Cl.OO   ΔE = 18.3 kcal/mol
  NC/N=C/Cl.OO   ΔE = 22.1 kcal/mol

From CC(C=[N+]=[N-])CCl
  C=C(C)CCl.N#N   ΔE = -48.4 kcal/mol
  C[C@H]1C=NN[C@@H]1Cl   ΔE = -18.5 kcal/mol
  ClCC1C=NNC1   ΔE = -13.4 kcal/mol
  C[C@H]1C=NN[C@H]1Cl   ΔE = -18.1 kcal/mol
  C/C(=C/N=N)CCl   ΔE = 1.4 kcal/mol
  C/C(=C\N=N)CCl   ΔE = 1.6 kcal/mol
  C#[N+][NH-].C=CCCl   ΔE = 50.1 kcal/mol